Computed reactions and their energies (gas phase, no zero-point energy; reactants and products apart; ±0.6 kcal/mol)

Reactions of C[C@@]1(F)PCC[C@@H]1N

| product | reaction energy (kcal/mol) | kind |
|---|---|---|
| CC1=PCCC1N.F | 9.8 | loss of hydrogen fluoride |
| CC1=[PH](F)CCC1N | 2.7 | [1,2] shift of a group |
| CC1(F)C=CCP1.N | 14.9 | loss of ammonia |
| C/C(F)=P/CCCN | 21.0 |  |

Reactions of CC#CON(C)CCS

| product | reaction energy (kcal/mol) | kind |
|---|---|---|
| C/N=C/CS.CC=C=O | -50.6 |  |
| C=NCCS.CC=C=O | -47.6 |  |
| C/N=C\CS.CC=C=O | -46.1 |  |

Reactions of BrCC#CCBr.CC1=C(CCl)C1

| product | reaction energy (kcal/mol) | kind |
|---|---|---|
| C[C@@]1(C(=C=CBr)CBr)C[C@H]1CCl | -50.3 | addition |

Reactions of CN(C#CN)CC(O)O

| product | reaction energy (kcal/mol) | kind |
|---|---|---|
| CN1CC(O)O/C1=C/N | -29.8 |  |
| CN1[C][C@@H](N)O[C@H](O)C1 | -3.0 |  |
| CN1[C]C(N)C(O)(O)C1 | -15.9 |  |
| CN(C#CN)CC=O.O | 13.4 | loss of water |
| CN(C#CN)/C=C\O.O | 17.0 | loss of water |
| CN([C]C=N)CC(O)O | 7.0 | [1,2] hydrogen shift |